Substitution at carbon, calculated (gas phase, no zero-point energy; relative to the pair in contact; products in contact; closed-shell steps only; machine-learned potential)

reaction energy in eV
C=C=COC(F)(F)F.[C-]#N → C=C=CC#N.[O-]C(F)(F)F: -1.84 ± 0.03
C=C=CC=O.C=C[O-] → C#C[CH2-].C=COC=O: 1.10 ± 0.01
C=C=CNC(C)=O.C[S-] → C=C=C[NH-].CSC(C)=O: 1.50 ± 0.03
C=C=CS(C)(=O)=O.O=N[O-] → C=C=CON=O.CS(=O)[O-]: 0.78 ± 0.03
C=C=CCC.[F-] → C#C[CH2-].CCF: 1.28 ± 0.02
C=C=CS(C)(=O)=O.[Cl-] → C=C=CCl.CS(=O)[O-]: 1.29 ± 0.03
C=C=CS(C)(=O)=O.[Br-] → C=C=CBr.CS(=O)[O-]: 1.55 ± 0.04
C=C=CSC.[Cl-] → C=C=CCl.C[S-]: 1.50 ± 0.02
C=C=CCC=C.[Cl-] → C#C[CH2-].C=CCCl: 2.48 ± 0.02
C=C=CC#N.[Br-] → C=C=CBr.[C-]#N: 1.94 ± 0.02
C=C=CC(=C)C.[Cl-] → C#C[CH2-].C=C(C)Cl: 2.74 ± 0.02
C=C=CCc1ccccc1.[F-] → C#C[CH2-].FCc1ccccc1: 1.60 ± 0.03
C=[N+]([O-])[O-].COC(=O)CCl → O=N[O-].[CH2-][O+](C)C(=O)CCl: 3.10 ± 0.03